Calculated reaction energies (gas phase, electronic energies; relative to separate molecules; closed-shell steps only; ±1 kcal/mol)

**CC/C=N/C(C#N)=C(\C)Br**
1. CCC#[N+][C-](C#N)C(C)Br; ΔE = 27 kcal/mol  ([1,4] hydrogen shift)
2. C/C=C/N/C(C#N)=C(\C)Br; ΔE = 8 kcal/mol  ([1,3] hydrogen shift)
3. CC[C@@H]1C[C@H](Br)C(C#N)=N1; ΔE = -12 kcal/mol


**C=C1CNNS1.O=C(Cl)c1nnco1**
1. C=C1CNN(C(O)(Cl)c2nnco2)S1; ΔE = -3 kcal/mol  (addition)
2. OC(Cl)(CC1=CNNS1)c1nnco1; ΔE = -16 kcal/mol  (addition)
3. C=C1CNN(C2NN=C(C(=O)Cl)O2)S1; ΔE = -9 kcal/mol  (addition)
4. C=C1CN(C2NN=C(C(=O)Cl)O2)NS1; ΔE = -7 kcal/mol  (addition)
5. C=C1C[NH+](/C=N\N=C(/[O-])C(=O)Cl)NS1; ΔE = 27 kcal/mol